Isomers by computed energy, kcal/mol (gas phase, electronic energies; best shapes found; ±0.6 kcal/mol)

isomer,energy
O=C=C1SCCC1=O,0.0
O=C=C1CC(=O)CS1,7.1
O=C=C1SC=CC1O,17.8
O=C=C1SC[C@@H]2O[C@H]12,31.0
O=C=C1SCC1C=O,31.0

isomer,energy
CC/C(CC=C(C)C)=N\C,0.0
C=NC(C)(C)[C@H]1C[C@@H]1CC,9.6
CC[C@@]12C[C@@H]1C(C)(C)N2C,19.4
C/C=C1\CC1C(C)(C)NC,23.8
CCC12[CH-]C(C)(C)[N+]1(C)C2,82.4